Calculated reactions, lowest barriers found (gas phase, no zero-point energy; relative to separate molecules; ±0.04 eV)

reaction, barrier, reaction energy (eV)
NSOC(=O)O.O=c1ccnno1>>NSOC(=O)ON1NC=CC(=O)O1,1.39,1.28
NSOC(=O)O.O=c1ccnno1>>NSOC(=O)OC1CC(=O)ON=N1,1.58,-0.43